[4+2] cycloaddition, calculated reaction energy (gas phase, electronic energies; relative to separate molecules)

reaction energy in kcal/mol
C#Cc1cccs1.c1ccncc1 | C1=C[C@H]2C=NC=C[C@H]2[C@@H]2C=CSC=12 | 30.6 ± 0.9
C#CC#N.C=C/C=C/OC | C=C[C@H]1C=C=C=N[C@@H]1OC | 27.5 ± 0.7
BO.C#CS(C)(=O)=O | CS1(=O)=C=C[OH+][BH2-]O1 | 13.1 ± 0.6
C#CCO.c1ccoc1 | OCC1=C[C@H]2C=C[C@@H]1O2 | -14.5 ± 0.4
C#CB(O)O.Oc1ccccc1 | OB(O)C1=C[C@H]2C=C[C@@H]1C(O)=C2 | -0.7 ± 0.9
C=N[Si](C)(C)Cl.S/C=N/C1=CS1 | C[Si](C)(Cl)N1C[C@H](S)N=C2S[C@@H]21 | -42.2 ± 0.8
C#CC(=O)O.C=P | OC1=C=CPCO1 | 0.2 ± 0.5
C#CS.C=CC=C | SC1=CCC=CC1 | -62.2 ± 0.5
C#CC(=C)C.Oc1ccccc1 | C=C(C)C1=C[C@H]2C=C[C@@H]1C(O)=C2 | -6.5 ± 0.5
C#Cc1ccncc1.C=CO | C#CC12C=CN(C=C1)CC2O | 19.0 ± 0.8